Calculated barriers (gas phase, electronic energies; relative to separate molecules; ±0.03 eV)

**C=CN(C)C.CC(C)C=C=O**
→ CC(C)=CC(=O)C(C)N(C)C: Ea = 1.71 eV  (addition)
→ CC(C)C#COCCN(C)C: Ea = 2.37 eV  (addition)